Ring closure (ring of 6): 6 computed examples (electronic energies, gas phase; machine-learned potential, ±0.7 kcal/mol)

barrier, reaction energy in kcal/mol
CCC(=C=C=C=O)C=N>>CCc1c#cc(=O)[nH]c1  21  -6
C=C=C(N)/N=C(/C)C#CCl>>C=C1C(Cl)=C=C(C)N=C1N  16  -28
C=C/C=N/C(C)=C=CNC>>CN/C=C1/CC=CN=C1C  52  -34
C=C1/C(=N\C#CF)N=CC1S>>FC1=C=NC2=C(C1)C(S)C=N2  29  -4
C=C/C=N/C(C)=C=CNC>>C=CC1[N-]C(C)=C=C[NH+]1C  41  33
O=C(OC=S)C1CNN1>>O=C1OC([S-])[NH+]2CC1N2  17  12